Computed reactions and their energies (gas phase, electronic energies; products apart; machine-learned potential, ±0.7 kcal/mol)

CC/[C:1](C)=C/[CH2:2][O:3]/C=[N:4]/C → CC[C:1](C)(C=[CH2:2])[N:4](C)C=[O:3] ([3,3] sigmatropic shift): broken C2–O3; formed C1–N4; ΔE = -12.8 kcal/mol

CC/[C:1](C)=C/[CH2:2][O:3]/[CH:4]=N/C → CC[CH:1](C)C=[CH2:2].CN=[C:4]=[O:3] (fragmentation): broken C2–O3, C4–H5; formed C1–H5; ΔE = -5.6 kcal/mol

CC/C(C)=C/[CH2:1][O:2]/C=[N:3]/C → CC/C(C)=C/[CH2:1][N:3](C)C=[O:2] ([1,3] shift of a group): broken C1–O2; formed C1–N3; ΔE = -17.5 kcal/mol